Loss of hydrogen cyanide, calculated barrier (gas phase, electronic energies; closed-shell steps only; machine-learned potential)

barrier in kJ/mol
C=NN(C)C(=O)OCCl | C#N.C/N=C(/O)OCCl | 225 ± 3
C=NOC(=O)C#CCN | C#N.NCC#CC(=O)O | 145 ± 3
C=C1[C@H](C#N)[C@H]1OC | C#N.C=C1C=C1OC | 376 ± 9
C=CC(CC#N)S/C=C/C(C)=O | C#N.C=CC(=C)S/C=C/C(C)=O | 339 ± 9
N=CO[SiH]1COS1 | C#N.O[SiH]1COS1 | 274 ± 2
CCC(C)P(C=N)C=N | C#N.CCC(C)/P=C/N | 104 ± 3
CC(C)=C(Cl)C(N)C#N | C#N.C=C(C)/C(Cl)=C/N | 207 ± 3
C=NN/C(=C\N)CC | C#N.CCC(=N)CN | 131 ± 2
C1=NOC2=CC2O1 | C#N.O=C=CC=O | 89 ± 2